Calculated start, saddle point and product (gas phase, electronic energies; ±0.6 kcal/mol)

CNC/C=C(\C)C(C)=N → C=CC(=C)C(C)=N.CN (loss of methylamine)

Reactant (Å):
C 2.4 2.1 1.5
N 1.2 1.5 1.0
C 1.5 0.5 -0.1
C 0.2 0.1 -0.7
C -0.6 -0.8 -0.2
C -0.4 -1.4 1.2
C -1.9 -1.2 -0.9
C -2.1 -0.6 -2.3
N -2.7 -2.0 -0.5
H 2.2 2.9 2.2
H 3.0 2.6 0.7
H 3.0 1.4 2.0
H 0.6 2.2 0.6
H 2.0 -0.3 0.4
H 2.2 1.0 -0.8
H 0.0 0.5 -1.7
H -0.4 -2.5 1.1
H -1.3 -1.1 1.8
H 0.4 -1.0 1.7
H -2.2 0.5 -2.3
H -1.3 -0.9 -3.0
H -3.0 -1.0 -2.7
H -2.5 -2.3 0.5

Transition state (Å), 49.2 kcal/mol above it:
C 2.3 1.8 1.6
N 1.2 1.4 0.7
C 1.6 0.3 -0.5
C 0.4 -0.2 -1.0
C -0.6 -0.9 -0.2
C -0.4 -1.2 1.1
C -1.9 -1.3 -0.9
C -2.5 -0.3 -1.8
N -2.5 -2.4 -0.6
H 1.9 2.4 2.4
H 3.1 2.3 1.1
H 2.7 0.9 2.1
H 0.8 2.2 0.2
H 2.1 -0.5 0.2
H 2.3 0.8 -1.1
H 0.1 0.2 -2.0
H 0.6 -1.1 1.6
H -1.1 -1.8 1.6
H 0.4 0.9 1.2
H -2.6 0.7 -1.4
H -1.9 -0.2 -2.7
H -3.5 -0.7 -2.1
H -1.9 -3.0 -0.0

Product (Å), at +17.5 kcal/mol:
C 2.5 2.0 2.5
N 1.2 1.4 2.2
C 1.5 0.2 -1.0
C 0.2 0.0 -1.3
C -0.7 -0.9 -0.6
C -0.6 -1.2 0.7
C -1.8 -1.5 -1.4
C -2.5 -0.7 -2.4
N -2.2 -2.7 -1.3
H 2.5 3.1 2.4
H 3.3 1.6 1.9
H 2.8 1.7 3.6
H 1.0 1.6 1.2
H 2.0 -0.5 -0.3
H 2.1 0.9 -1.6
H -0.3 0.7 -2.0
H 0.2 -0.7 1.3
H -1.3 -1.9 1.2
H 0.5 1.8 2.8
H -2.8 0.3 -1.9
H -1.9 -0.4 -3.2
H -3.4 -1.2 -2.7
H -1.6 -3.2 -0.6

Changing bonds at start, saddle and product (Å; atoms numbered as listed): N2–C3 1.46, 1.68, 3.45; C6–H19 1.09, 2.30, 3.78; N2–H19 2.67, 1.03, 1.01